Lowest calculated barriers found (gas phase, no zero-point energy; reactants and products apart; closed-shell steps only; machine-learned potential)

{"reactant": "CS(=O)(=O)CC(=O)Cl.F", "reactions_ev": [{"product": "CS(=O)(=O)CC(=O)F.Cl", "barrier": 1.49, "reaction_energy": -0.14, "error": 0.03}, {"product": "CS(=O)(=O)CC(O)(F)Cl", "barrier": 1.62, "reaction_energy": -0.28, "error": 0.03, "type": "addition"}]}

* * *

{"reactant": "NO.O=C(Cl)CC1CC1", "reactions_ev": [{"product": "Cl.O=C(CC1CC1)NO", "barrier": 0.23, "reaction_energy": -0.43, "error": 0.03}, {"product": "Cl.NOC(=O)CC1CC1", "barrier": 0.99, "reaction_energy": -0.43, "error": 0.03}, {"product": "ONC(O)(Cl)CC1CC1", "barrier": 1.27, "reaction_energy": -0.41, "error": 0.03, "type": "addition"}, {"product": "NOC(O)(Cl)CC1CC1", "barrier": 1.77, "reaction_energy": -0.28, "error": 0.03, "type": "addition"}, {"product": "O=CCC1CC1.ONCl", "barrier": 3.43, "reaction_energy": 1.5, "error": 0.03}]}

* * *

{"reactant": "C[C@]1(O)[C@H]2O[C@]21C", "reactions_ev": [{"product": "CC(=O)/C=C(\\C)O", "barrier": 0.83, "reaction_energy": -2.61, "error": 0.01}, {"product": "C/C(O)=C(/C)C=O", "barrier": 0.89, "reaction_energy": -2.5, "error": 0.01}, {"product": "CC(=O)C1(C)[CH-][OH+]1", "barrier": 1.53, "reaction_energy": 0.93, "error": 0.02}]}

* * *

{"reactant": "NC(O)CC(Cl)Cl", "reactions_ev": [{"product": "N.O=CCC(Cl)Cl", "barrier": 1.8, "reaction_energy": 0.57, "error": 0.02, "type": "loss of ammonia"}, {"product": "N/C=C\\C(Cl)Cl.O", "barrier": 2.6, "reaction_energy": 0.66, "error": 0.02, "type": "loss of water"}, {"product": "N=CCC(Cl)Cl.O", "barrier": 2.61, "reaction_energy": 0.64, "error": 0.02, "type": "loss of water"}, {"product": "Cl.NC(O)/C=C\\Cl", "barrier": 2.67, "reaction_energy": 0.82, "error": 0.02, "type": "loss of hydrogen chloride"}, {"product": "CC(Cl)Cl.NC=O", "barrier": 3.03, "reaction_energy": -0.01, "error": 0.02}, {"product": "N[C@@H](O)[C@H](Cl)CCl", "barrier": 3.67, "reaction_energy": -0.09, "error": 0.02}, {"product": "CC(Cl)Cl.N=CO", "barrier": 3.81, "reaction_energy": 0.46, "error": 0.02}]}

* * *

{"reactant": "CC/C(C=O)=C/Cl", "reactions_ev": [{"product": "CCC1=COC1Cl", "barrier": 2.63, "reaction_energy": 1.1, "error": 0.02, "type": "ring closure (ring of 4)"}, {"product": "O=CC1(CCl)CC1", "barrier": 3.39, "reaction_energy": 0.24, "error": 0.09}]}

* * *

{"reactant": "CC(=O)Cl.CN=[N+]=[N-]", "reactions_ev": [{"product": "CN1N=NOC1(C)Cl", "barrier": 0.98, "reaction_energy": 0.25, "error": 0.03, "type": "[3+2] cycloaddition"}, {"product": "CN1N=NC(C)(Cl)O1", "barrier": 1.55, "reaction_energy": 0.83, "error": 0.02, "type": "[3+2] cycloaddition"}]}

* * *

{"reactant": "CC(=O)Cl.Oc1ccccc1", "reactions_ev": [{"product": "CC(=O)Oc1ccccc1.Cl", "barrier": 0.86, "reaction_energy": -0.26, "error": 0.03}, {"product": "CC(O)(Cl)Oc1ccccc1", "barrier": 1.73, "reaction_energy": -0.08, "error": 0.03, "type": "addition"}, {"product": "C[C@@]1(Cl)O[C@H]2C=C[C@@H]1C(O)=C2", "barrier": 1.98, "reaction_energy": 1.26, "error": 0.03, "type": "[4+2] cycloaddition"}, {"product": "C[C@@]1(Cl)O[C@@H]2C=C[C@H]1C(O)=C2", "barrier": 2.01, "reaction_energy": 1.27, "error": 0.03, "type": "[4+2] cycloaddition"}, {"product": "C[C@@H](Cl)O[C@H]1C=CC=CC1=O", "barrier": 2.76, "reaction_energy": 1.0, "error": 0.03, "type": "addition"}, {"product": "C=C(Cl)O[C@@H]1C=CC=C[C@H]1O", "barrier": 3.04, "reaction_energy": 1.96, "error": 0.03, "type": "addition"}, {"product": "O=C(Cl)CC1C=CCC=C1O", "barrier": 3.15, "reaction_energy": 0.44, "error": 0.03, "type": "addition"}]}

* * *

{"reactant": "O=C(Cl)CBr.OO", "reactions_ev": [{"product": "Cl.O=C(CBr)OO", "barrier": 0.99, "reaction_energy": -0.55, "error": 0.02}, {"product": "OOC(O)(Cl)CBr", "barrier": 1.56, "reaction_energy": -0.39, "error": 0.02, "type": "addition"}]}

* * *

{"reactant": "NO.O=C(Cl)Cc1ccc(F)cc1", "reactions_ev": [{"product": "ONC(O)(Cl)Cc1ccc(F)cc1", "barrier": 1.2, "reaction_energy": -0.43, "error": 0.04, "type": "addition"}, {"product": "NOC1(F)C=CC(CC(=O)Cl)=CC1", "barrier": 2.68, "reaction_energy": 0.33, "error": 0.04, "type": "addition"}]}

* * *

{"reactant": "CC(=O)Cl.c1ccncc1", "reactions_ev": [{"product": "C[C@@]1(Cl)O[C@@H]2C=C[C@H]1C=N2", "barrier": 1.83, "reaction_energy": 0.97, "error": 0.03, "type": "[4+2] cycloaddition"}, {"product": "C[C@@]1(Cl)O[C@@H]2C=C[C@H]1N=C2", "barrier": 1.93, "reaction_energy": 1.07, "error": 0.03, "type": "[4+2] cycloaddition"}, {"product": "CC(=O)c1cccnc1.Cl", "barrier": 2.17, "reaction_energy": -0.1, "error": 0.03}, {"product": "CC1(Cl)OC2C=CN1C=C2", "barrier": 2.51, "reaction_energy": 1.82, "error": 0.03, "type": "[4+2] cycloaddition"}, {"product": "C=C(Cl)OC1C=CN=CC1", "barrier": 2.65, "reaction_energy": 1.67, "error": 0.03, "type": "addition"}, {"product": "C=C(Cl)OC1C=CC=NC1", "barrier": 2.75, "reaction_energy": 1.7, "error": 0.03, "type": "addition"}, {"product": "C=C(Cl)OC1C=NC=CC1", "barrier": 2.84, "reaction_energy": 1.73, "error": 0.03, "type": "addition"}, {"product": "O=C(Cl)CC1C=CCC=N1", "barrier": 2.86, "reaction_energy": 0.44, "error": 0.03, "type": "addition"}, {"product": "O=C(Cl)CC1C=CCN=C1", "barrier": 3.09, "reaction_energy": 0.5, "error": 0.03, "type": "addition"}]}

* * *

{"reactant": "CCC(=O)Cl.O", "reactions_ev": [{"product": "CCC(=O)O.Cl", "barrier": 0.93, "reaction_energy": -0.38, "error": 0.02}, {"product": "CCC(O)(O)Cl", "barrier": 1.75, "reaction_energy": -0.14, "error": 0.02, "type": "addition"}, {"product": "CC.O=C(O)Cl", "barrier": 3.59, "reaction_energy": 0.05, "error": 0.02}]}

* * *

{"reactant": "N=C1C=CO1", "reactions_ev": [{"product": "N=C=CC=O", "barrier": 0.43, "reaction_energy": -0.69, "error": 0.02, "type": "ring opening"}, {"product": "C#C.N=C=O", "barrier": 2.55, "reaction_energy": -0.12, "error": 0.02, "type": "retro-[2+2] cycloaddition"}]}